Hydrogen transfer between molecules, calculated (electronic energies, gas phase; relative to the pair in contact; ±0.7 kcal/mol)

barrier in kcal/mol
C=[N+]([O-])[O-].CCS(=O)(=O)Cl → C=[N+]([O-])O.CC=S(=O)([O-])Cl: 11.1
C=[N+]([O-])[O-].N#CCC1=CC1 → C=[N+]([O-])O.N#C[CH-]C1=CC1: 12.1
C=[N+]([O-])[O-].CC(=O)F → C=C([O-])F.C[N+](=O)[O-]: 15.9
C=[N+]([O-])[O-].CCS(=O)(=O)Cl → CC=S(=O)([O-])Cl.C[N+](=O)[O-]: 23.3